Calculated reactions and barriers (gas phase, electronic energies; products apart)

reactant: C[C@@]1([C@@:1](N)([OH:2])[NH:3]N)CN1
product: CC1(/[C:1](N)=[N:3]/N)CN1.[OH2:2]
bonds: broken C1-O2, N3-H4; formed O2-H4
barrier: 140 ± 3 kJ/mol
reaction energy: 6 ± 3 kJ/mol

reactant: C[C@@:1]1([C@@](N)(O)NN)[CH2:2][NH:3]1
product: C/[C:1](C(N)(O)NN)=[N:3]\[CH3:2]
bonds: broken C1-C2, N3-H4; formed C2-H4
barrier: 280 ± 3 kJ/mol
reaction energy: -47 ± 3 kJ/mol

reactant: C[C@@:1]1([C@@](N)(O)NN)[CH2:2][NH:3]1
product: C[C@H:1]([C@@](N)(O)NN)[CH:2]=[NH:3]
bonds: broken C1-N3, C2-H4; formed C1-H4
barrier: 285 ± 9 kJ/mol
reaction energy: -44 ± 3 kJ/mol

reactant: CC(C)(Cl)OC([OH:1])=[S:2]
product: CC(C)(Cl)OC(=[O:1])[SH:2]
bonds: broken O1-H3; formed S2-H3
barrier: 115 ± 2 kJ/mol
reaction energy: -33 ± 2 kJ/mol

reactant: C[C:1](Cl)([CH3:2])[O:3]C(O)=[S:4]
product: C[C:1](Cl)=[CH2:2].OC(=[O:3])[SH:4]
bonds: broken C1-O3, C2-H5; formed S4-H5
barrier: 150 ± 2 kJ/mol
reaction energy: 34 ± 2 kJ/mol

reactant: CC(C)(Cl)[O:1][C:2](=S)[OH:3]
product: CC(C)(Cl)[OH:1].S=[C:2]=[O:3]
bonds: broken O1-C2, O3-H4; formed O1-H4
barrier: 171 ± 2 kJ/mol
reaction energy: -58 ± 2 kJ/mol

reactant: C[C:2](OC(O)=S)([CH3:1])[Cl:3]
product: C[C:2](OC(O)=S)=[CH2:1].[ClH:3]
bonds: broken C1-H4, C2-Cl3; formed Cl3-H4
barrier: 210 ± 2 kJ/mol
reaction energy: 74 ± 2 kJ/mol

reactant: C[C:1](C)(Cl)[O:2]C(O)=[S:3]
product: C[C:1](C)(Cl)[S:3]C(O)=[O:2]
bonds: broken C1-O2; formed C1-S3
barrier: 218 ± 2 kJ/mol
reaction energy: -62 ± 2 kJ/mol